Isomers, calculated energies in kcal/mol (gas phase, electronic energies; best shapes found; machine-learned potential)

C=C(C)C(=C)C(F)=S  0.0
CC1=C/C(=C(/F)S)C1  14.7 ± 0.6
C[C@]12C[C@@]1(C(F)=S)C2  17.3 ± 0.6
C=C1CC(=C(F)S)C1  18.0 ± 0.6
CC1(CF)CC1=C=S  22.5 ± 0.6

O=C(F)NP12=[NH+]C1([O-])O2  0.0
O=PNC(=O)NC(=O)F  1.7 ± 0.6
O=C(F)OP12=[NH+]C1([O-])N2  4.5 ± 0.6
O=C(F)OP12=NC1(O)N2  23.7 ± 0.6

C#CC(C)(OC)C(N)=O  0.0
C#CC(C)(OC)C(=N)O  12.6 ± 0.6
COC1=C=COC1(C)N  34.1 ± 0.7

CC1=C(N)CN=C1  0.0
CC1=CC(N)N=C1  4.6 ± 0.5
CC1C=NC=C1N  6.2 ± 0.5
CC1=CN=CC1N  10.8 ± 0.5
C=C1C=NCC1N  11.2 ± 0.5
CC1(N)C=CN=C1  11.7 ± 0.5

CC1CC=CC(N)=N1  0.0
N[C@@]12C[C@@H]1CCC=N2  19.4 ± 0.6
C=CC/C(N)=N\C=C  23.5 ± 0.6
C=C/C=C(N)/N=C\C  25.4 ± 0.6

C[C@@]1(C(=O)O)N[C@@]1(C)C(=O)F  0.0
CC(=C=O)C(C)(O)NC(=O)F  0.9 ± 0.8
C=C1C(=O)O[C@@H](F)[C@]1(C)NO  39.1 ± 0.8
CC1=C(O)ONC1(C)C(=O)F  41.6 ± 0.8
CC(=C=O)C(C)(NO)C(=O)F  50.1 ± 0.8
CC(=C=O)[C@@]1(C)NO[C@@]1(O)F  65.1 ± 0.8

CC1C=NN(CCN)CN1O  0.0
C[C@@H]1[C@@H]2NCCN(CN1O)N2  1.6 ± 0.8
CC(/C=N\NCCN)=[N+](\C)[O-]  5.7 ± 0.8

BrC1CCSN1  0.0
BrC1CNSC1  0.1 ± 0.4
NC(Br)CC=S  2.2 ± 0.5

CCC1=NC(=O)C1(N)F  0.0
NC1(F)C(O)=NC12CC2  19.3 ± 0.6
CCC#[N+]/C([O-])=C(\N)F  49.3 ± 2.1

CC1(Cl)C=NCC1  0.0
C=CCC/N=C\Cl  20.8 ± 0.5
C=NC(Cl)C(=C)C  21.6 ± 0.5
CC1(/N=C/Cl)CC1  27.0 ± 0.5
C[C@@]12CCN1[C@@H]2Cl  38.2 ± 0.5